Calculated reactions, lowest barriers found (electronic energies, gas phase; relative to the pair in contact; products in contact; machine-learned potential)

# C#Cc1cccs1.C=C[O-]

| product | reaction energy (eV) | barrier (eV) | kind |
|---|---|---|---|
| C=CO.[C-]#Cc1cccs1 | 0.06 ± 0.03 | 0.13 ± 0.03 | hydrogen transfer between molecules |
| [CH-]=C(OC=C)c1cccs1 | 0.48 ± 0.03 | 0.68 ± 0.03 | addition |
| C=CO/C=[C-]\c1cccs1 | 0.40 ± 0.03 | 0.81 ± 0.03 | addition |
| C#CC#C/C=C\[S-].C=CO | 1.06 ± 0.03 | 1.57 ± 0.03 |  |
| C#C/C([S-])=C/C=C/OC=C | 0.37 ± 0.03 | 2.06 ± 0.03 |  |
| C#C/C(=C\C=C/[S-])OC=C | 0.38 ± 0.03 | 2.10 ± 0.03 |  |

# C#COC(C)=O.C=C[O-]

| product | reaction energy (eV) | barrier (eV) | kind |
|---|---|---|---|
| C=CO.[C-]#COC(C)=O | 0.17 ± 0.02 | 0.21 ± 0.02 | hydrogen transfer between molecules |
| [CH-]=C(OC=C)OC(C)=O | -0.15 ± 0.02 | 0.40 ± 0.02 | addition |